Lowest calculated barriers found (gas phase, electronic energies; relative to the pair in contact; products in contact; machine-learned potential, ±0.7 kcal/mol)

**CC(=O)[O-].COC(=O)C[Si](C)(C)C**
- CC(=O)O.CO/C([O-])=C/[Si](C)(C)C: activation energy 12.2 kcal/mol   ΔE = 11.4 kcal/mol
- COC(O)(CC(=O)[O-])C[Si](C)(C)C: activation energy 86.0 kcal/mol   ΔE = 2.2 kcal/mol

* * *

**C=[O+]C.CC(=O)OCS**
- C=O.CO/C(C)=[O+]\CS: activation energy 9.4 kcal/mol   ΔE = -12.7 kcal/mol
- C=O.CC(=O)[O+](C)CS: activation energy 22.1 kcal/mol   ΔE = 2.4 kcal/mol
- C/[O+]=C(\C)OCS.C=O: activation energy 43.8 kcal/mol   ΔE = -17.2 kcal/mol